[1,3] hydrogen shift, calculated (electronic energies, gas phase; closed-shell steps only; from a machine-learned potential, ±0.6 kcal/mol)

(reaction energy, barrier; kcal/mol)
CCN/N=C1\CN1 | CCNNC1=NC1 | -3.4 | 76.5
C/C=N\CC(=O)CCCl | C/C=N\C/C(O)=C/CCl | 7.3 | 76.3
O=[N+]([O-])CCOO | [O-]/[N+](O)=C/COO | 14.5 | 66.2
NN=C=C=C=C(N)CCl | N=NC=C=C=C(N)CCl | -8.4 | 51.0
C/N=C(C)\C(N)=C/N | C/N=C(/C)C(=N)CN | 0.2 | 66.5
BCCC([SiH3])C(=N)CC | BCC/C([SiH3])=C(/N)CC | 4.7 | 85.7